[1,3] hydrogen shift: 25 computed examples (gas phase, no zero-point energy; closed-shell steps only; from a machine-learned potential)

barrier, reaction energy in kcal/mol
C=C/C(N)=C/C(N)S → C=C/C(N)=C/C([NH3+])[S-]: 32 ± 1, 19 ± 1
C/C=C(\O)C(O)C=O → C/C=C(O)/C(O)=C\O: 76 ± 1, 8 ± 1
CN(C)/C=C/CCl → CN(C)C/C=C/Cl: 76 ± 1, 7 ± 1
C=NP(C)/C(S)=C/S → C=N[PH](C)=C([S-])C=[SH+]: 29 ± 1, 9 ± 1
C[C@H](F)N([C@@H](C)S)[C@@H](C)Br → CC(F)[NH+](C(C)[S-])C(C)Br: 36 ± 1, 30 ± 1
COC(C=C=S)N=O → COC(C#C[S-])[NH+]=O: 46 ± 1, 27 ± 2
C=CC/C=C/CCl → C/C=C\C=C\CCl: 86 ± 1, -6 ± 1
N[C@@H](S)O[C@H]1C[C@@]1(N)F → N[C@@]1(F)C[C@@H]1O[C@@H]([NH3+])[S-]: 30 ± 1, 18 ± 1
CC(C)CC(=O)N(O)CS → CC(C)CC(=O)[NH+](O)C[S-]: 45 ± 1, 28 ± 1
CC(=O)C/C=C\CCl → C/C(O)=C/C=C\CCl: 66 ± 1, 5 ± 1
C=C(NSCO)N(C)C → C/C(=N/SCO)N(C)C: 51 ± 1, -8 ± 1
C=C(C(=O)NC)N(C)O → C=C(/C(O)=N\C)N(C)O: 48 ± 1, 16 ± 1
C=C1CC(=O)CON1SC → C=C1C=C(O)CON1SC: 68 ± 1, 6 ± 1
C/N=N/CC(C)(Br)C=N → C=NNCC(C)(Br)C=N: 68 ± 1, 1 ± 1
CP1NCON1C(=O)NN → CP1NCON1/C(O)=N\N: 57 ± 1, 18 ± 1
CNC(S)CCl → C[NH2+]C([S-])CCl: 30 ± 1, 14 ± 1
CC1=CC(O)=C=C1 → CC1=CC(=O)C=C1: 11 ± 2, -72 ± 2
CC1=NN[C@@](F)(S)[C@H]1SNN → CC1=N[NH2+][C@@](F)([S-])[C@H]1SNN: 35 ± 1, 16 ± 1
C#CNC(C)(CNN)NC → C#C[N-]C(C)(CNN)[NH2+]C: 39 ± 1, 26 ± 1
C[C@@]1(F)CC[C@@H]1C=O → CC1(F)CC/C1=C/O: 71 ± 1, 9 ± 1
C=C(N)/N=C/OC → CO/C=N/C(C)=N: 62 ± 1, -6 ± 1
C[C@@]1(Cl)C[C@@H]1C(=S)Cl → CC1(Cl)C/C1=C(/S)Cl: 63 ± 1, 16 ± 1
C=C1NC(C)C(CC)=C1N → CCC1=C(N)C(C)=NC1C: 66 ± 1, -8 ± 1
NC(=O)/C=C/CCl → NC(O)=C=CCCl: 67 ± 1, 41 ± 1
C=C(NSCO)N(C)C → C=C([N-]SCO)[NH+](C)C: 42 ± 1, 29 ± 1